Computed barriers for different R in [R]CC(=O)F with dimethylborane (gas phase, electronic energies; relative to separate molecules; lowest routes found; from a machine-learned potential, ±0.6 kcal/mol)

R = aminomethyl: CBC.NCCC(=O)F → CBOC(C)(F)CCN

barrier, kcal/mol
CBC.CC(=O)F → CBOC(C)(C)F: 22.4
CBC.O=C(F)CCCl → CBOC(C)(F)CCCl: 24.4
CBC.NCCC(=O)F → CBOC(C)(F)CCN: 25.4
CBC.O=C(F)CCF → CBOC(C)(F)CCF: 24.1
CBC.O=C(F)C[SiH3] → CBOC(C)(F)C[SiH3]: 22.7